Easiest reactions found, calculated (electronic energies, gas phase; relative to separate molecules; products apart, ions in contact; closed-shell steps only; machine-learned potential)

reaction, reaction energy, barrier (kcal/mol)
C=C1NCOC(C)O1 -> C=[NH+]C(=C)[O-].CC=O | 36.3 ± 0.6 | 41.6 ± 0.6
C=C1NCOC(C)O1 -> C=COCNC(C)=O | -11.5 ± 0.6 | 48.0 ± 0.6
C=C1NCOC(C)O1 -> CC1=NCOC(C)O1 | -17.2 ± 0.6 | 53.1 ± 0.6
C=C1NCOC(C)O1 -> C=NC(=C)OC(C)O | 7.9 ± 0.6 | 64.4 ± 0.6
C=C1NCOC(C)O1 -> C=C=NCOC(C)O | 17.8 ± 0.6 | 69.9 ± 0.6
C=C1NCOC(C)O1 -> C=COC(=C)NCO | 15.6 ± 0.6 | 72.4 ± 0.6
CCC(N)(S)OCNS -> CCC([NH3+])([S-])OCNS | 13.2 ± 0.6 | 29.2 ± 0.6
CCC(N)(S)OCNS -> CCC(N)=S.OCNS | 0.5 ± 0.6 | 31.7 ± 0.6
CCC(N)(S)OCNS -> CCC(=N)S.OCNS | 11.2 ± 0.6 | 49.2 ± 0.6
CCC(N)(S)OCNS -> C=NS.CCC(N)(O)S | 12.8 ± 0.6 | 53.4 ± 0.6
COC(=O)C(C=[OH+])C(C)(C)C -> C.COC(=O)C(C=O)[C+](C)C | 30.1 ± 0.5 | 43.8 ± 0.4
C=CCOCOC.C=[O+][O-] -> COCOCC1CCOO1 | -66.0 ± 0.4 | -1.1 ± 0.4
C=CCOCOC.C=[O+][O-] -> COCOCC1COOC1 | -63.6 ± 0.4 | 3.8 ± 0.5
C=CCOCOC.C=[O+][O-] -> C=CCOCOCCOO | -49.0 ± 0.4 | 27.1 ± 0.4
C/C=C(/[C@@H](N)CN)[C@H](C)SN -> C/C=C(\C(C)=S)C(N)CN.N | 4.5 ± 0.8 | 62.9 ± 0.8
C/C=C(/[C@@H](N)CN)[C@H](C)SN -> C/C=C(/C=C/N)C(C)SN.N | 8.2 ± 0.8 | 81.4 ± 0.8
Br.C#CCOCOC -> C#CCOCBr.CO | 0.5 ± 0.6 | 29.6 ± 0.6
Br.C#CCOCOC -> C=C(Br)COCOC | -32.9 ± 0.6 | 41.0 ± 0.6
Br.C#CCOCOC -> C#CCOCO.CBr | -6.5 ± 0.6 | 52.1 ± 0.6
C=[N+](C)[O-].COCOC -> COCOCCN(C)O | -21.7 ± 0.6 | 50.6 ± 0.7
CO[C@]1(O)C(=O)C[C@H]1O -> CO.O=C1CC(O)C1=O | 18.4 ± 0.4 | 45.4 ± 0.4
CO[C@]1(O)C(=O)C[C@H]1O -> C=CO.COC(O)=C=O | 49.4 ± 0.4 | 50.8 ± 0.4
CO[C@]1(O)C(=O)C[C@H]1O -> COC(O)(C=O)C(C)=O | -10.7 ± 0.4 | 78.3 ± 0.4
C#CCCOCOC.C=CO -> COCOCC/C=C/CC=O | -42.7 ± 0.4 | 29.8 ± 0.4
O=CN1CONC(=O)C1 -> O=CN1CON=C(O)C1 | 3.5 ± 0.6 | 43.0 ± 0.6
O=CN1CONC(=O)C1 -> C=[N+](C=O)CC(=O)N[O-] | 52.2 ± 2.1 | 54.8 ± 2.1
O=CN1CONC(=O)C1 -> C=NCC(=O)NOC=O | 11.5 ± 0.6 | 55.9 ± 0.6
O=CN1CONC(=O)C1 -> [O-]C1=NOC/[N+](=C\O)C1 | 50.1 ± 0.6 | 61.2 ± 0.6
O=CN1CONC(=O)C1 -> NC(=O)CN(C=O)C=O | -53.5 ± 0.6 | 63.7 ± 2.1
O=CN1CONC(=O)C1 -> [O-]C1=NOC/[N+](=C/O)C1 | 49.7 ± 0.7 | 68.2 ± 0.7
O=CN1CONC(=O)C1 -> O=CN1CON(C=O)C1 | 9.5 ± 0.6 | 92.8 ± 2.1
C#CC(N)(/C=C\O)OCC -> C=C1[C@H](C=O)[C@@]1(N)OCC | -8.3 ± 0.7 | 39.8 ± 0.7
C#CC(N)(/C=C\O)OCC -> C=C=C(N)/C=C\O.CC=O | -5.4 ± 0.7 | 40.1 ± 0.7
CCPCOC(=O)O -> C=PCC.O=C(O)O | 12.9 ± 0.6 | 42.2 ± 0.6
CCPCOC(=O)O -> CCP1COC1(O)O | 25.1 ± 0.6 | 70.0 ± 0.6
CCPCOC(=O)O -> CCP1COC(O)O1 | 2.2 ± 0.6 | 80.8 ± 0.6
CCPCOC(=O)O -> CCP1CO1.O=CO | 24.6 ± 0.6 | 84.2 ± 0.6
CCPCOC(=O)O -> CCP(O)COC=O | -3.2 ± 0.6 | 86.2 ± 0.6
CCPCOC(=O)O -> C.C=PCOC(=O)O | 22.5 ± 0.6 | 91.0 ± 2.1
CCPCOC(=O)O -> CC(PCO)C(=O)O | 5.4 ± 0.6 | 91.7 ± 0.6